Loss of hydrogen bromide, calculated barrier and reaction energy (gas phase, electronic energies; products apart; closed-shell steps only; ±0.7 kcal/mol)

(barrier, reaction energy; kcal/mol)
- C=CSC(F)/N=C(\Br)CS → Br.C=CSC(F)N=C=CS: 45, 33
- C/C(Br)=C1\C(N)CCN1C → Br.C=C=C1C(N)CCN1C: 63, 31
- CC(N)/C=C(\O)CBr → Br.C=C(O)/C=C(\C)N: 57, 17
- CO[C@H](Br)[C@@H](C)C(C)C → Br.CO/C=C(/C)C(C)C: 36, 22
- C=C(S)PC(Br)CC → Br.C=C(S)/P=C/CC: 47, 18
- CC[C@H]1CO[C@@H]1Br → Br.CCC1=COC1: 43, 28